Loss of ethylene, calculated barrier and reaction energy (gas phase, electronic energies; products apart; closed-shell steps only; machine-learned potential)

barrier, reaction energy in kJ/mol
CCO[C@@H](CF)[C@H](S)CN → C=C.NC[C@@H](S)[C@@H](O)CF: 296 ± 3, 67 ± 3
C=C(OCC)C(C)(N)Cl → C=C.C=C(O)C(C)(N)Cl: 314 ± 3, 89 ± 3
C=CC(=C)C(C)(CC)N=N → C=C.C=C/C(C)=C(/C)N=N: 257 ± 3, 72 ± 3
CCSC(=S)C1CC12CC2 → C=C.S=C(S)C1CC12CC2: 299 ± 3, 124 ± 3
CCS[C@@H](C)[C@@H](O)Cl → C=C.C[C@H](S)[C@@H](O)Cl: 331 ± 2, 109 ± 2
C=C(OCC)C(C)(N)Cl → C=C.CC(=O)C(C)(N)Cl: 228 ± 3, 28 ± 3
CCN1C=CSC1 → C1=CSCN1.C=C: 314 ± 2, 92 ± 2
CCNC(=O)N1CC1CBr → C=C.N=C(O)N1CC1CBr: 278 ± 3, 166 ± 3
C=C(C)C(/C=C\C)CC → C/C=C\C=C(C)C.C=C: 235 ± 2, 87 ± 2
CCC(=S)CC(C)N → C=C.CC(N)CC=S: 293 ± 9, 131 ± 2